Calculated reaction energies (gas phase, electronic energies; closed-shell steps only; ±0.5 kcal/mol)

reaction, reaction energy (kcal/mol)
CC/C([O-])=C/C(C)=O>>CCC([O-])=C=C(C)O,42
CC/C([O-])=C/C(C)=O>>C/C=C(\[O-])CC(C)=O,17
CC/C([O-])=C/C(C)=O>>C=C([O-])C(C)C(C)=O,17